Calculated reaction path (electronic energies, gas phase; ±0.6 kcal/mol)

COC(=O)C(=O)P(C)C → COC(=O)C(=O)CPC

Start (Å)
O 0.56 -1.76 -0.43
C 1.11 -0.70 -0.23
C 0.40 0.64 -0.48
O 1.02 1.68 -0.42
O 2.35 -0.55 0.21
C 3.05 -1.78 0.45
P -1.36 0.51 -1.02
C -2.09 -0.34 0.45
C -1.82 2.25 -0.67
H 4.03 -1.49 0.81
H 3.14 -2.34 -0.48
H 2.52 -2.37 1.19
H -3.17 -0.27 0.37
H -1.78 0.11 1.39
H -1.81 -1.39 0.43
H -2.89 2.37 -0.85
H -1.57 2.55 0.34
H -1.28 2.90 -1.37

Saddle point (Å), 63.5 kcal/mol above the start
O 0.28 -1.99 0.01
C 0.76 -0.89 0.16
C -0.06 0.36 0.41
O 0.42 1.42 0.86
O 2.06 -0.63 0.13
C 2.89 -1.77 -0.11
P -1.32 0.40 -1.18
C -1.53 -0.07 0.91
C -1.62 2.19 -1.02
H 3.91 -1.41 -0.03
H 2.70 -2.17 -1.10
H 2.70 -2.54 0.63
H -2.42 -0.08 0.19
H -1.80 0.68 1.64
H -1.51 -1.11 1.22
H -2.59 2.42 -0.58
H -0.82 2.63 -0.43
H -1.63 2.57 -2.04

Product (Å), 2.8 kcal/mol from the start
O 0.57 -2.08 0.37
C 1.01 -0.96 0.49
C 0.11 0.24 0.85
O 0.60 1.28 1.22
O 2.28 -0.62 0.36
C 3.15 -1.71 0.04
P -1.77 0.32 -1.12
C -1.35 0.01 0.68
C -1.91 2.16 -1.07
H 4.15 -1.28 -0.00
H 2.88 -2.13 -0.92
H 3.09 -2.47 0.80
H -3.14 0.02 -0.99
H -1.90 0.68 1.33
H -1.59 -1.03 0.88
H -2.58 2.51 -0.29
H -0.92 2.58 -0.90
H -2.26 2.51 -2.04

Changing bonds at start, saddle and product (Å; atoms numbered as listed): C3–P7 1.85, 2.03, 2.72; C8–H13 1.09, 1.15, 2.44; C3–C8 2.83, 1.61, 1.49; P7–H13 2.40, 1.82, 1.41


C=C1CCC(=O)SP1 → C=C(CCC=O)P=S

Start (Å)
C -1.04 -0.33 2.19
C -0.32 -0.28 1.06
C -0.95 -0.09 -0.30
C -0.07 0.68 -1.29
C 1.03 -0.18 -1.86
O 1.26 -0.29 -3.03
S 2.01 -1.15 -0.70
P 1.49 -0.43 1.21
H -0.57 -0.51 3.14
H -2.11 -0.19 2.18
H -1.90 0.43 -0.18
H -1.18 -1.07 -0.72
H 0.37 1.55 -0.80
H -0.65 1.02 -2.14
H 1.79 0.93 0.97

Saddle point (Å), 44.3 kcal/mol above the start
C -0.41 -0.38 -2.27
C -0.10 -0.46 -0.97
C -1.01 -0.05 0.15
C -0.27 0.82 1.16
C 1.17 0.43 1.42
O 1.96 0.78 2.23
S 1.11 -1.99 1.30
P 1.52 -1.11 -0.46
H -1.37 0.00 -2.60
H 0.28 -0.72 -3.03
H -1.37 -0.94 0.66
H -1.87 0.50 -0.24
H -0.75 0.82 2.13
H -0.20 1.85 0.81
H 1.76 0.32 0.16

Product (Å), 15.4 kcal/mol from the start
C -0.22 -0.19 -2.15
C -0.05 -0.72 -0.92
C -0.86 -0.30 0.27
C -0.38 1.02 0.89
C 1.00 0.94 1.47
O 1.27 1.20 2.61
S 1.41 -2.64 0.92
P 1.24 -2.00 -0.89
H -0.96 0.57 -2.34
H 0.39 -0.52 -2.98
H -0.84 -1.08 1.03
H -1.90 -0.17 -0.05
H -1.06 1.33 1.69
H -0.38 1.80 0.12
H 1.80 0.62 0.77

Bond lengths, start to saddle to product (Å; atoms in order): C5–S7 1.80, 2.43, 3.64; P8–H15 1.41, 1.58, 3.15; C5–H15 3.13, 1.40, 1.10


O=C=C(CCl)CBr → C=C(CCl)C(=O)Br ([1,3] shift of a group)

Start (Å)
C 0.36 -0.14 0.08
C 0.33 1.19 -0.56
C 1.51 -0.68 0.42
O 2.53 -1.15 0.72
C -0.91 -0.88 0.36
Cl -1.90 -0.04 1.60
Br -0.25 1.07 -2.44
H -0.41 1.83 -0.09
H 1.29 1.67 -0.58
H -0.72 -1.88 0.74
H -1.52 -0.93 -0.53

Saddle point (Å), 33.0 kcal/mol above the start
C 0.18 0.03 0.06
C -0.11 1.23 -0.57
C 1.42 -0.53 -0.19
O 2.28 -1.28 -0.08
C -0.83 -0.79 0.79
Cl -1.24 -0.12 2.40
Br 1.37 0.61 -2.54
H -1.15 1.51 -0.68
H 0.61 2.03 -0.66
H -0.47 -1.81 0.96
H -1.76 -0.82 0.23

Product (Å), -9.2 kcal/mol from the start
C 0.07 0.14 -0.10
C -0.08 1.46 -0.15
C 0.95 -0.61 -1.02
O 1.10 -1.79 -0.98
C -0.61 -0.79 0.88
Cl -1.73 0.04 1.97
Br 1.92 0.42 -2.37
H -0.73 1.96 0.55
H 0.45 2.05 -0.88
H 0.13 -1.29 1.49
H -1.17 -1.54 0.34

Bond lengths, start to saddle to product (Å; atoms in order): C2–Br7 1.97, 2.55, 3.16; C3–Br7 3.79, 2.62, 1.95